Easiest reactions found, calculated (gas phase, electronic energies; reactants and products apart)

# CC(=O)OC(=O)CCC(=O)O.CS
  CSC(O)(O)CCC(=O)OC(C)=O   reaction energy 18 ± 4 kJ/mol, activation energy 184 ± 4 kJ/mol
  CC=O.CSOC(=O)CCC(=O)O   reaction energy 95 ± 4 kJ/mol, activation energy 359 ± 9 kJ/mol


# C#N.CC(=O)CC(=O)OC(C)=O
  C=C(CC(=O)OC(C)=O)OC=N   reaction energy 24 ± 4 kJ/mol, activation energy 172 ± 4 kJ/mol
  C=C(OC=N)OC(=O)CC(C)=O   reaction energy 69 ± 4 kJ/mol, activation energy 191 ± 4 kJ/mol
  C=NOC(=C)CC(=O)OC(C)=O   reaction energy 169 ± 4 kJ/mol, activation energy 279 ± 4 kJ/mol